Calculated barriers (gas phase, no zero-point energy; relative to separate molecules; closed-shell steps only; from a machine-learned potential)

CP(CO)[N:3]=[CH2:2].S[NH:1]NCCl>>CP(CO)[NH:3][CH2:2][N:1](S)NCCl
broken N1–H4; formed N1–C2, H4–N3
Ea = 38.5 ± 0.8 kcal/mol

N[C@@:2]1(C=[CH2:1])N[C@@H:3]1[OH:4]>>N/[C:2](=C/[CH3:1])N[CH:3]=[O:4]
broken C2–C3, O4–H5; formed C1–H5
Ea = 27.6 ± 0.5 kcal/mol

C=C[C@@:1]1([NH2:2])[C@@H](O)[NH:3]1>>C=C[C:1](C(O)[NH2:3])=[NH:2]
broken C1–N3, N2–H4; formed N3–H4
Ea = 37.4 ± 0.5 kcal/mol

N[C@:2]1(C=[CH2:1])[C@@H](O)[NH:3]1>>N[C:2]1=C[CH2:1][NH:3]C1O
broken C2–N3; formed C1–N3
Ea = 37.5 ± 0.5 kcal/mol

C=C[C@:1]1(N)N[C@@H:2]1O>>C=C[C-:1](N)/[NH+]=[CH:2]\O
broken C1–C2
Ea = 42.3 ± 2.1 kcal/mol

C=C[C@]1(N)[NH:1][C@@H:2]1[OH:3]>>C=CC(N)([NH2:1])[CH:2]=[O:3]
broken N1–C2, O3–H4; formed N1–H4
Ea = 59.5 ± 2.1 kcal/mol

C=C[C@]1(N)[NH:1][C@@H:2]1[OH:3]>>C=CC1(N)[N:1]=[CH:2]1.[OH2:3]
broken N1–H4, C2–O3; formed O3–H4
Ea = 64.9 ± 0.5 kcal/mol

NC1=C[CH2:1][N:2]=[C:3](Cl)[O:4]1>>Cl[C:3]#[N:2].NC(C=[CH2:1])=[O:4]
broken C1–N2, C3–O4
Ea = 40.5 ± 0.6 kcal/mol

N[C:1]1=CCN=C(Cl)[O:2]1>>[NH2+]=[C:1]=CC/N=C(/Cl)[O-:2]
broken C1–O2
Ea = 45.9 ± 0.6 kcal/mol

ClC1=NC[CH:2]=C([NH2:1])O1>>ClC1=NC[CH2:2]C(=[NH:1])O1
broken N1–H3; formed C2–H3
Ea = 62.8 ± 0.6 kcal/mol

NC1=C[CH2:1]N=[C:2](Cl)[O:3]1>>NC(/C=[CH:1]\N=[CH:2]\Cl)=[O:3]
broken C1–H4, C2–O3; formed C2–H4
Ea = 85.6 ± 0.6 kcal/mol

O=C=N[C@@:1]1([OH:2])[C@H]2CC[N:3]21>>O=C=N[C:1](C1CC[NH:3]1)=[O:2]
broken C1–N3, O2–H4; formed N3–H4
Ea = 37.9 ± 0.6 kcal/mol

O=C=N[C@:1]1([OH:2])N2CC[C@@H:3]21>>O=C=N[C:1](N1CC[CH2:3]1)=[O:2]
broken C1–C3, O2–H4; formed C3–H4
Ea = 55.0 ± 0.6 kcal/mol

C[CH:1](C)[NH:2][N:3](C)C(F)=[O:4]>>C/[N:3]=C(\F)[OH:4].C[C:1](C)=[NH:2]
broken C1–H5, N2–N3; formed O4–H5
Ea = 58.4 ± 0.6 kcal/mol

CC(C)[NH:1]N(C(=O)F)[CH3:2]>>CC(C)[NH2+:1]N(C(=O)F)[CH2-:2]
broken C2–H3; formed N1–H3
Ea = 73.3 ± 0.6 kcal/mol

CC(NN(C)[C:2](=O)[F:3])[CH3:1]>>CC1NN(C)[C:2](=O)[CH2:1]1.[FH:3]
broken C1–H4, C2–F3; formed C1–C2, F3–H4
Ea = 74.8 ± 0.6 kcal/mol

CC(C)[NH:1][N:2](C)[C:3](F)=[O:4]>>CC(C)/[N:1]=[N:2]/C.F[C:3][OH:4]
broken N1–H5, N2–C3; formed O4–H5
Ea = 78.2 ± 0.6 kcal/mol

CO[C@@]1(S[C@@H:2]([O:1]C)[SH:3])C[C@H]1C>>CO[C@@]1(S[CH:2]=[S:3])C[C@H]1C.C[OH:1]
broken O1–C2, S3–H4; formed O1–H4
Ea = 39.5 ± 0.8 kcal/mol

SC=[C:6]=C=C=[S:5].[OH+]=[C:1]1[CH:2]2[CH2:3][BH-:4]12>>O[C@:1]12[C@H:2]([CH2:3]1)/[C:6](=C/S)C#C[S:5][BH:4]2
broken C2–B4, C3–B4; formed C1–C3, C2–C6, B4–S5
Ea = 8.8 ± 0.8 kcal/mol

C1[CH:2]2C(=[OH+:1])[BH-:3]12.SC=C=C=[C:5]=[S:4]>>SC=C=C=[CH:5][S+:4]1[CH:2]2C[BH-:3]1C2=[O:1]
broken O1–H6, C2–B3; formed C2–S4, B3–S4, H6–C5
Ea = 21.3 ± 0.8 kcal/mol

CC#CC(=[S:1])[NH:2]C>>CC#C/C([SH:1])=[N:2]\C
broken N2–H3; formed S1–H3
Ea = 38.2 ± 0.5 kcal/mol

CC#[C:1][C:2](=S)[NH:3]C>>CC#[CH:1].C[N:3]=[C:2]=S
broken C1–C2, N3–H4; formed C1–H4
Ea = 73.3 ± 0.5 kcal/mol